Easiest reactions found, calculated (gas phase, electronic energies; reactants and products apart; closed-shell steps only; machine-learned potential)

product, reaction energy, barrier (kcal/mol)

From N=C(CO)C1CN1
C=[NH+][CH-]C(=N)CO	+11.4 ± 0.5	40.9 ± 0.5
N=C(CO)C1[CH-][NH2+]1	+51.6 ± 0.5	67.8 ± 0.5
N/C(CO)=C1\CN1	+17.9 ± 0.5	69.2 ± 0.5
N=C/C=C(\N)CO	-21.1 ± 0.5	70.6 ± 2.1
C=NCC(=N)CO	-6.9 ± 0.5	71.0 ± 0.5
N/C(=C/O)C1CN1	+3.8 ± 0.5	71.3 ± 0.5
N=C1COCC1N	-15.4 ± 0.5	72.2 ± 2.1
C=O.N=CC1CN1	+26.2 ± 0.5	103.3 ± 0.5
From NC(=O)CF.O=[O+][O-]
NC(=O)C(F)OOO	-47.3 ± 0.6	28.1 ± 2.1
O=C(CF)NOOO	-10.6 ± 1.1	33.0 ± 2.4
From CO.OCCF
COCCO.F	-4.6 ± 0.4	54.6 ± 0.5
COCCF.O	-3.0 ± 0.4	75.5 ± 0.5
OCOCCF.[H][H]	+13.3 ± 0.4	106.0 ± 0.4
From C=C(F)[C@H]1NCC[C@@]12CCN2
C=C(F)C1NCCC1=C.C=N	+16.1 ± 0.8	60.6 ± 2.1
C=C(F)[CH-][NH2+]CCC1=NCC1	+52.7 ± 0.8	60.9 ± 0.8
C#C[C@H]1NCC[C@@]12CCN2.F	+28.5 ± 0.8	78.3 ± 0.8
C=C(F)C1NCC=C1NCC	-9.2 ± 0.8	96.8 ± 0.8
C=C(F)C(NCC)C1=NCC1	+8.8 ± 0.8	101.0 ± 0.8
From CN(C)N(C#CN)C=O
C=NC.NC=C=NC=O	-2.0 ± 0.7	42.1 ± 0.6
C[NH+](C)N(C#C[NH-])C=O	+36.3 ± 0.7	51.4 ± 0.6
C=NC.NC#C/N=C/O	+6.0 ± 0.6	53.8 ± 0.7
C=NC.NC#C/N=C\O	+5.8 ± 0.6	53.9 ± 0.6
From CC(=O)OC(=O)CC=O.F
CC(=O)F.O=CCC(=O)O	-5.2 ± 0.7	14.3 ± 0.7
CC(=O)OC(O)(F)CC=O	-9.1 ± 0.7	33.3 ± 0.7
CC(=O)OC(=O)CC(O)F	-12.0 ± 0.7	35.9 ± 0.7
CC(O)(F)OC(=O)CC=O	-8.2 ± 0.7	38.2 ± 0.7
From CC(N)C(=N)CNO
C[C@H](N)[C@@]1(N)CNO1	+5.2 ± 0.6	43.2 ± 0.6
C=C(N)C(C)N.N=O	+30.2 ± 2.1	44.3 ± 0.6
CC(N)C(=N)C=N.O	-27.6 ± 0.6	56.2 ± 0.6
From CBC.FCC1CC1
CB(C)C(F)C1CC1.[H][H]	+3.5 ± 0.6	29.3 ± 0.6
C.CBC1(CF)CC1	-7.2 ± 0.6	37.3 ± 0.6
CCC(CF)B(C)C	-38.0 ± 0.6	40.6 ± 0.6
CB(C)CCCCF	-38.0 ± 0.6	40.8 ± 0.6
CBCCC(C)CF	-28.1 ± 0.6	59.4 ± 0.6
From C=[N+](C)[O-].FCCc1ccccc1
CN1C[C@H]2C=CC=C(CCF)[C@H]2O1	+2.1 ± 1.0	25.0 ± 1.0
CN(O)CC(CF)c1ccccc1	-20.6 ± 0.9	45.8 ± 0.9
From CC(=O)OC(C)=O.O=P(O)(O)O
CC(=O)OC(C)(O)OP(=O)(O)O	-11.2 ± 0.8	1.4 ± 0.8
CC(=O)O.CC(=O)OP(=O)(O)O	-7.6 ± 0.8	8.4 ± 0.8
From COC(N)OC(O)=S
COC=O.N.O=C=S	-11.1 ± 0.6	19.4 ± 0.6
COC=N.OC(O)=S	+7.2 ± 0.6	21.2 ± 0.6
COC(N)OC(=O)S	-5.8 ± 0.6	28.9 ± 0.6
COC(N)O.O=C=S	-9.5 ± 0.6	42.2 ± 0.6
From CN/N=C1/C=NCC(Cl)=C1F
C/N=N/C1=CN2C[C@]2(Cl)[C@H]1F	+26.0 ± 0.8	62.9 ± 0.8